Lowest calculated barriers found (gas phase, electronic energies; products apart; closed-shell steps only; machine-learned potential)

C=C(C)/C(C)=C\C1CC1
- CC(C)=C(C)C=C1CC1: barrier 43 ± 1 kcal/mol, ΔE = 9 ± 1 kcal/mol
- CC1=C(C)C(C2CC2)C1: barrier 46 ± 1 kcal/mol, ΔE = 5 ± 1 kcal/mol
- CC1=C[C@@H]2C[C@@H]2C1(C)C: barrier 88 ± 1 kcal/mol, ΔE = -19 ± 1 kcal/mol
- C.C=C=C(C)C=C1CC1: barrier 97 ± 1 kcal/mol, ΔE = 41 ± 1 kcal/mol

---

C/C(=C/c1ccc(C)cc1)S(C)=O
- [CH2-][S+](O)/C(C)=C\c1ccc(C)cc1: barrier 55 ± 1 kcal/mol, ΔE = 29 ± 1 kcal/mol

---

C=C(C)/C(C)=C/C(F)F
- CC1=C(C)C(C(F)F)C1: barrier 44 ± 1 kcal/mol, ΔE = 3 ± 1 kcal/mol
- C=C(C)C(=C)/C=C/F.F: barrier 62 ± 1 kcal/mol, ΔE = 21 ± 1 kcal/mol
- C=C(C)C(C)=C=CF.F: barrier 78 ± 1 kcal/mol, ΔE = 33 ± 1 kcal/mol

---

C/C(S)=C/C(=O)O
- CC(=S)C=C(O)O: barrier 8 ± 1 kcal/mol, ΔE = 7 ± 1 kcal/mol

---

C/C=C/CO
- C=CC(C)O: barrier 68 ± 1 kcal/mol, ΔE = -1 ± 1 kcal/mol
- CCC1CO1: barrier 73 ± 1 kcal/mol, ΔE = 11 ± 1 kcal/mol
- C=CC.C=O: barrier 77 ± 2 kcal/mol, ΔE = 20 ± 1 kcal/mol
- C[C@@H]1C[C@H]1O: barrier 80 ± 2 kcal/mol, ΔE = 7 ± 1 kcal/mol
- C=C=CC.O: barrier 82 ± 1 kcal/mol, ΔE = 23 ± 1 kcal/mol
- C=CC=C.O: barrier 84 ± 1 kcal/mol, ΔE = 10 ± 1 kcal/mol
- C=C/C=C/O.[H][H]: barrier 89 ± 1 kcal/mol, ΔE = 30 ± 1 kcal/mol
- C/C=C/C=O.[H][H]: barrier 91 ± 1 kcal/mol, ΔE = 20 ± 1 kcal/mol
- C=C/C=C\O.[H][H]: barrier 91 ± 1 kcal/mol, ΔE = 30 ± 1 kcal/mol

---

C/C=C\Oc1ccccc1
- C=C[C@@H]1O[C@@]12C=CC=CC2: barrier 65 ± 1 kcal/mol, ΔE = 37 ± 1 kcal/mol